Computed reactions, easiest found (gas phase, electronic energies; relative to the pair in contact; closed-shell steps only; machine-learned potential, ±0.9 kcal/mol)

**C=CCc1ccc[nH]1.C=[N+]([O-])[O-]**

| product | reaction energy (kcal/mol) | barrier (kcal/mol) | kind |
|---|---|---|---|
| C=CCC(=N)/C=C\C([O-])ON=C | 13.3 | 97.7 |  |